Isomers, calculated energies in kcal/mol (electronic energies, gas phase; best shapes found)

C=C(CC)C(=O)C(Br)SC < C=C(CC)/C(O)=C(\Br)SC < CC/C(C)=C([O-])/C(Br)=[S+]/C
0.0, 7.6 ± 0.7, 36.4 ± 2.1